Isomers, calculated energies in kJ/mol (electronic energies, gas phase; best shapes found; machine-learned potential, ±2 kJ/mol)

C#CCC(=N)CC=O  0
C#CCC(=C)/N=C/O  8
C=C1CC12CC(O)=N2  58
C#CCC1=NC(O)C1  64

C[C@H]1NOCC[C@@H]1O  0
C[C@H]1NO[C@@H](C)[C@@H]1O  5
C=C[C@H](O)[C@@H](C)NO  52
C[C@@H](NO)[C@H]1O[C@@H]1C  86